Computed activation energies (electronic energies, gas phase; closed-shell steps only; machine-learned potential, ±0.03 eV)

reactant: CN(CO[C:2]1=[CH:3]OCC1)C[CH3:1]
product: CN1CO[C@@H:2]2CCO[C@H:3]2[CH2:1]C1
bonds: broken C1-H4; formed C1-C3, C2-H4
barrier: 4.44 eV

reactant: B[CH2:1][C:2](C)(C(=O)CCl)[F:3]
product: B/[CH:1]=[C:2](/C)C(=O)CCl.[FH:3]
bonds: broken C1-H4, C2-F3; formed F3-H4
barrier: 2.29 eV